Calculated barriers (gas phase, electronic energies; relative to separate molecules; closed-shell steps only)

{"reactant": "C=C=CC(N)=O.[SiH4]", "reactions_ev": [{"product": "C=C/C=C(/N)O[SiH3]", "barrier": 1.07, "error": 0.02, "type": "addition"}, {"product": "C=C=CC(N)O[SiH3]", "barrier": 1.66, "error": 0.02, "type": "addition"}, {"product": "C=C([SiH3])/C=C(/N)O", "barrier": 1.83, "error": 0.02, "type": "addition"}]}


{"reactant": "C=C=CCl.CN(C)C", "reactions_ev": [{"product": "[CH2-]/C(=C\\Cl)[N+](C)(C)C", "barrier": 1.0, "error": 0.02, "type": "addition"}, {"product": "C=C=C[N+](C)(C)C.[Cl-]", "barrier": 1.3, "error": 0.02, "type": "substitution at carbon"}, {"product": "C=[C-][N+](C)(C)CCCl", "barrier": 4.09, "error": 0.03}]}


{"reactant": "C#CC=C=C.CN(C)C", "reactions_ev": [{"product": "C#C/C=C/CCN(C)C", "barrier": 1.52, "error": 0.03, "type": "addition"}]}


{"reactant": "C=C=CCO.CN(C)C", "reactions_ev": [{"product": "C=C=CCOC.CNC", "barrier": 3.28, "error": 0.03}]}


{"reactant": "C=C=CNC(C)=O.CN(C)C", "reactions_ev": [{"product": "C=C/C=N/C(C)=O.CN(C)C", "barrier": 1.18, "error": 0.03, "type": "hydrogen shift, carried by another molecule"}]}


{"reactant": "C=C=CC(C)=O.CN(C)C", "reactions_ev": [{"product": "C=C/C=C(/C)OCN(C)C", "barrier": 1.57, "error": 0.03, "type": "addition"}, {"product": "C=C/C=C(\\C)[O-].C=[N+](C)C", "barrier": 1.97, "error": 0.09, "type": "hydrogen transfer between molecules"}]}


{"reactant": "C=C=CCF.CP(C)C", "reactions_ev": [{"product": "CP(C)C[C@H]1C[C@H]1CF", "barrier": 3.12, "error": 0.03}, {"product": "C/C(=C\\CF)CP(C)C", "barrier": 3.4, "error": 0.03}]}


{"reactant": "C=C=COC(C)=O.CP(C)C", "reactions_ev": [{"product": "C=C=CO.CC(=O)CP(C)C", "barrier": 3.24, "error": 0.03}]}